Substituent effects on [R]C(C=C)OC(C)=O, calculated (gas phase, no zero-point energy; closed-shell steps only; lowest routes found; ±0.7 kcal/mol)

R = methyl: C=CC(C)OC(C)=O → CC1=CCC(C)(O)O1

| R | barrier (kcal/mol) | reaction energy (kcal/mol) |
|---|---|---|
| dihydroxyboryl | 62 | -3 |
| difluoromethyl | 72 | +3 |
| methylsulfonyl | 72 | +4 |
| trifluoromethoxy | 79 | +5 |
| 4-fluorophenyl | 74 | -2 |
| mercapto | 73 | +2 |
| methyl | 75 | 0 |
| trifluoromethyl | 72 | +3 |
| tert-butyl | 74 | 0 |
| hydroxymethyl | 78 | +2 |
| H | 75 | +3 |
| dimethylphosphino | 70 | -1 |
| fluoro | 86 | +6 |